Substituent effects on [R]c1cc[nH]c(=O)c1 (hydrogen shift), calculated (gas phase, electronic energies; lowest routes found; ±0.6 kcal/mol)

R = 2-hydroxyethyl: O=c1cc(CCO)cc[nH]1 → OCCc1ccnc(O)c1

barrier, kcal/mol
Nc1cc[nH]c(=O)c1 → Nc1ccnc(O)c1: 36.6
O=c1cc(C2CO2)cc[nH]1 → Oc1cc(C2CO2)ccn1: 37.0
Nc1ccc(-c2cc[nH]c(=O)c2)cc1 → Nc1ccc(-c2ccnc(O)c2)cc1: 37.1
O=c1cc(B(O)O)cc[nH]1 → OB(O)c1ccnc(O)c1: 37.2
O=c1cc(F)cc[nH]1 → Oc1cc(F)ccn1: 37.2
CCc1cc[nH]c(=O)c1 → CCc1ccnc(O)c1: 37.3
O=c1cc(-c2ccco2)cc[nH]1 → Oc1cc(-c2ccco2)ccn1: 37.3
O=c1cc(O)cc[nH]1 → Oc1ccnc(O)c1: 37.3
O=c1cc(S)cc[nH]1 → Oc1cc(S)ccn1: 37.3
O=c1cc(CF)cc[nH]1 → Oc1cc(CF)ccn1: 37.4
Cc1cc[nH]c(=O)c1 → Cc1ccnc(O)c1: 37.4
O=c1cc(Cl)cc[nH]1 → Oc1cc(Cl)ccn1: 37.5
CC(=O)Oc1cc[nH]c(=O)c1 → CC(=O)Oc1ccnc(O)c1: 37.5
O=c1cc(Br)cc[nH]1 → Oc1cc(Br)ccn1: 37.5
O=c1cc([SiH3])cc[nH]1 → Oc1cc([SiH3])ccn1: 37.6
NCc1cc[nH]c(=O)c1 → NCc1ccnc(O)c1: 37.6
COc1cc[nH]c(=O)c1 → COc1ccnc(O)c1: 37.6
O=c1cc(OC(F)(F)F)cc[nH]1 → Oc1cc(OC(F)(F)F)ccn1: 37.6
COC(=O)c1cc[nH]c(=O)c1 → COC(=O)c1ccnc(O)c1: 37.7
O=c1cc(CO)cc[nH]1 → OCc1ccnc(O)c1: 37.7
CSc1cc[nH]c(=O)c1 → CSc1ccnc(O)c1: 37.7
N#Cc1cc[nH]c(=O)c1 → N#Cc1ccnc(O)c1: 37.7
O=c1cc(C(F)(F)F)cc[nH]1 → Oc1cc(C(F)(F)F)ccn1: 37.9
O=c1cc(C(F)F)cc[nH]1 → Oc1cc(C(F)F)ccn1: 38.2
CC(=O)c1cc[nH]c(=O)c1 → CC(=O)c1ccnc(O)c1: 38.2
O=c1cc(CCO)cc[nH]1 → OCCc1ccnc(O)c1: 38.2
O=Cc1cc[nH]c(=O)c1 → O=Cc1ccnc(O)c1: 38.3